[1,3] hydrogen shift: 10 computed examples (gas phase, electronic energies; closed-shell steps only; machine-learned potential)

(barrier, reaction energy; eV)
C=C1NC(=O)CS1 | C=C1N=C(O)CS1 | 2.16 ± 0.02 | 0.40 ± 0.02
O=C1CC=C1Br | OC1=CC=C1Br | 4.12 ± 0.02 | 2.11 ± 0.02
[BH3-][n+]1ccccc1C(C)(C)C | BN1CC=CC=C1C(C)(C)C | 1.67 ± 0.03 | -0.03 ± 0.03
C#C[C@@H](C)[C@@H](C)C=O | C#CC(C)/C(C)=C\O | 3.25 ± 0.01 | 0.36 ± 0.01
CCB(N)CC(=S)C=S | CCB(N)CC(S)=C=S | 2.44 ± 0.09 | 0.34 ± 0.03
CCC1(C=S)CN=C1C | C=C1NCC1(C=S)CC | 3.33 ± 0.03 | 0.24 ± 0.03
CC[C@@](C)(O)[C@@H](C)/C=N/O | CC[C@@](C)(O)[C@@H](C)CN=O | 3.36 ± 0.03 | 0.73 ± 0.03
CC(=N)C(=S)C=S | CC(=N)C(S)=C=S | 2.25 ± 0.09 | -0.15 ± 0.02
C=CPC(CO)CP | C/C=P/C(CO)CP | 2.52 ± 0.03 | -0.11 ± 0.02
C/C=N/O[SiH](C)C(C)=O | C=CNO[SiH](C)C(C)=O | 3.10 ± 0.03 | 0.60 ± 0.03